Partners for CC(C)CC(N)=O: lowest computed barriers found (gas phase, no zero-point energy; relative to separate molecules; closed-shell steps only; ±3 kJ/mol)

- hydrogen fluoride → CC(C)CC(N)(O)F (barrier 113 kJ/mol, reaction energy +12 kJ/mol)
- phosphine → CC(C)CC(N)(O)P (barrier 212 kJ/mol, reaction energy +31 kJ/mol)
- vinyl alcohol → C=COC(N)(O)CC(C)C (barrier 140 kJ/mol, reaction energy +22 kJ/mol)
- trimethylphosphine → CC(C)CC(N)(O)CP(C)C (barrier 320 kJ/mol, reaction energy +20 kJ/mol)
- phosphaethene → CPOC(=N)CC(C)C (barrier 70 kJ/mol, reaction energy -91 kJ/mol)